Computed reactions, easiest found (gas phase, electronic energies; reactants and products apart; closed-shell steps only)

Reactant: CC(C)N1C=CN1.O=C1C2=C1C2Br
Product: CC(C)N1N=C[C@@H]1[C@@]12C(=O)[C@@H]1[C@@H]2Br
Barrier: -2.4 ± 0.9 kcal/mol
Reaction energy: -73.5 ± 1.0 kcal/mol

Reactant: CC(C)N1C=CN1.O=C1C2=C1C2Br
Product: CC(C)N1C=C[NH+]1C12C([O-])=C1C2Br
Barrier: 1.5 ± 0.9 kcal/mol
Reaction energy: -12.7 ± 0.9 kcal/mol

---

Reactant: N[C@@]12O[C@@H]1[C@@H]2Cl
Product: N/C(C=O)=C\Cl
Barrier: 10.8 ± 0.5 kcal/mol
Reaction energy: -62.8 ± 0.4 kcal/mol

Reactant: N[C@@]12O[C@@H]1[C@@H]2Cl
Product: NC(=O)/C=C/Cl
Barrier: 16.7 ± 0.5 kcal/mol
Reaction energy: -74.2 ± 0.4 kcal/mol

---

Reactant: C[C@@H]1CC(=N)[C@H](C)N1
Product: C=CNC(C)C(=C)N
Barrier: 70.5 ± 0.6 kcal/mol
Reaction energy: +18.9 ± 0.6 kcal/mol

Reactant: C[C@@H]1CC(=N)[C@H](C)N1
Product: C=CC(=N)CC(C)N
Barrier: 71.7 ± 0.6 kcal/mol
Reaction energy: +13.1 ± 0.6 kcal/mol

Reactant: C[C@@H]1CC(=N)[C@H](C)N1
Product: C[C@@H]1C[C@@]2(N)[C@H](C)N12
Barrier: 84.9 ± 0.6 kcal/mol
Reaction energy: +30.7 ± 0.6 kcal/mol

---

Reactant: NP(O)C[SiH2]O
Product: C=PN.O[SiH2]O
Barrier: 33.2 ± 0.4 kcal/mol
Reaction energy: +16.4 ± 0.4 kcal/mol

Reactant: NP(O)C[SiH2]O
Product: N=PC[SiH2]O.O
Barrier: 58.9 ± 0.4 kcal/mol
Reaction energy: +38.7 ± 0.4 kcal/mol

Reactant: NP(O)C[SiH2]O
Product: C[SiH2]O.NP=O
Barrier: 61.1 ± 0.4 kcal/mol
Reaction energy: +8.6 ± 0.4 kcal/mol

---

Reactant: C=NCNC
Product: C=N.C=NC
Barrier: 53.2 ± 0.4 kcal/mol
Reaction energy: +18.0 ± 0.3 kcal/mol

Reactant: C=NCNC
Product: C#N.CNC
Barrier: 65.3 ± 0.3 kcal/mol
Reaction energy: +4.2 ± 0.3 kcal/mol

Reactant: C=NCNC
Product: C=NC[NH2+][CH2-]
Barrier: 83.3 ± 0.4 kcal/mol
Reaction energy: +62.8 ± 0.3 kcal/mol

---

Reactant: CC(P)=S
Product: CC(=P)S
Barrier: 36.2 ± 0.3 kcal/mol
Reaction energy: -0.8 ± 0.3 kcal/mol

Reactant: CC(P)=S
Product: CC1PS1
Barrier: 41.6 ± 2.0 kcal/mol
Reaction energy: -16.1 ± 0.3 kcal/mol

Reactant: CC(P)=S
Product: C=C(P)S
Barrier: 58.4 ± 0.3 kcal/mol
Reaction energy: +3.7 ± 0.3 kcal/mol